Loss of ammonia, calculated (gas phase, electronic energies; closed-shell steps only; ±0.6 kcal/mol)

barrier in kcal/mol
C=CC(=O)C(N)(O)CO → C=CC(=O)C(=O)CO.N: 40.3
C[C@H]1C/C1=C(/F)S[C@@H](N)O → CC1C/C1=C(/F)SC=O.N: 43.0
CC[C@H](NN)[C@@]1(C)CO1 → CCC(=N)C1(C)CO1.N: 72.7
CC(N)C(=N)CN → C=CC(=N)CN.N: 75.2
CC(C)(N)C(C)(N)F → C=C(F)C(C)(C)N.N: 76.7
C=CC[C@H](CC)[C@@H](N)F → C=CC/C(=C\F)CC.N: 82.2